Isomers, calculated energies in kcal/mol (gas phase, no zero-point energy; best shapes found; from a machine-learned potential)

isomer,energy
CSC(=C=C=O)C(C)O,0.0
CS[C@@]1(C=C=O)O[C@@H]1C,5.6 ± 0.6
CSC1=C=C(O)OC1C,16.9 ± 0.6

isomer,energy
CC(C)=C1C=CCC1=O,0.0
C=CCC1=CCCC1=O,3.7 ± 0.4
CCCC1=CC=CC1=O,8.8 ± 0.4
C[C@@H]1C[C@]12C=CCC2=O,10.0 ± 0.4

isomer,energy
C=C1C=NC(=O)C1=O,0.0
O=C1NC2=C(C2)C1=O,51.5 ± 0.6
O=C1NC2=CC2=C1O,54.6 ± 0.6
O=C1N=C2CC2=C1O,66.0 ± 0.6
O=C1C(O)=NC2=C1C2,69.1 ± 0.6

isomer,energy
OC(=S)CC(=S)Cl,0.0
O[C@@]12C[C@]1(Cl)SS2,26.1 ± 0.5
[OH+]=C1CC1(Cl)S[S-],61.9 ± 2.1